[1,2] hydrogen shift, calculated reaction energy and barrier (electronic energies, gas phase; closed-shell steps only)

reaction energy, barrier in kcal/mol
CC1=NCCC1N → CC1=[NH+][CH-]CC1N: 39.3 ± 0.5, 76.8 ± 0.5
C=NCC(C)CB(C)O → [CH]NCC(C)CB(C)O: 36.1 ± 0.6, 85.4 ± 0.6
CSC1=C(F)NSC1 → C/[S+]=C1\CS[N-]C1F: 32.7 ± 2.1, 69.6 ± 2.1
CC(C)ON(C)[SiH3] → CC(C)O[NH+](C)[SiH2-]: 33.0 ± 0.5, 71.1 ± 0.5
C=C1CN=C(N2CC2)C1=O → C=C1C=[NH+]C(N2CC2)=C1[O-]: 23.9 ± 2.1, 69.5 ± 0.7
ONc1cnnnc1Cl → O[N-]C1C=NN=[N+]=C1Cl: 61.4 ± 2.1, 77.7 ± 2.1
CC1CC2=C(O1)C(=S)SC2 → CC1Cc2c[sH+]c([S-])c2O1: 44.7 ± 0.7, 62.4 ± 0.7
CC1C=NN1C=N → CC1=[N+](C=N)[N-]C1: 29.9 ± 0.5, 51.8 ± 0.5
CC(Br)(CN)CSC#CO → CC(Br)(CN)C[S+]=C=C[O-]: 6.8 ± 0.7, 57.5 ± 0.7
CCc1csoso1 → CCC1[C]SOSO1: 26.0 ± 0.6, 52.1 ± 0.6
ONC(S)C(O)O → [O-][NH2+]C(S)C(O)O: 13.1 ± 0.5, 51.3 ± 0.5
CC1CC2=C(O1)C(=S)SC2 → C[C@H]1C[C@@H]2C=[S+]C([S-])=C2O1: 42.7 ± 2.1, 56.7 ± 0.7